[1,3] hydrogen shift, calculated (gas phase, electronic energies; closed-shell steps only; from a machine-learned potential, ±0.02 eV)

barrier, reaction energy in eV
CC(=O)O/N=C/O | CC(=O)ONC=O | 1.79 | -0.20
CC1=C(N)CPC(=O)N1 | CC1=C(N)CP=C(O)N1 | 2.13 | 0.54
C=C/C=N\OC(=O)CS(C)(=O)=O | C=C/C=N\OC(=O)C=S(C)(=O)O | 2.43 | 1.45
N=C([O-])CCO | N/C([O-])=C/CO | 2.49 | 0.74
CCCC(=S)C=N | CC/C=C(\S)C=N | 2.77 | 0.05
CS(=O)(=O)CCF | C=S(=O)(O)CCF | 2.80 | 2.06
CS(=O)(=O)C(F)CC(F)F | C=S(=O)(O)C(F)CC(F)F | 2.81 | 2.04
CS(=O)(=O)/C=N/OC(=O)CS | C=S(=O)(O)/C=N/OC(=O)CS | 2.83 | 1.94
CC(=O)NC(F)CN | C=C(O)NC(F)CN | 2.95 | 1.05
CC1=C(N)CPC(=O)N1 | CC1=C([NH3+])C=[PH]=C([O-])N1 | 2.96 | 2.48
CSCC(C)C=N | CSC/C(C)=C/N | 3.05 | -0.08
C=NOC(=O)CNC(C)=O | C=NOC(=O)CNC(=C)O | 3.05 | 1.15
CSC(F)CC(C)=O | C=C(O)CC(F)SC | 3.13 | 0.47
N#CC(=O)OC(=O)CF | N#CC(=O)O/C(O)=C\F | 3.33 | 0.74
C=NOC(=O)CC | C=NO/C(O)=C/C | 3.37 | 0.94